Computed reactant, transition state and product (gas phase, no zero-point energy; ±4 kJ/mol)

C=C/C=C(/C(=O)C#CC)S(C)=O → CC#C/C([O-])=C1/C=CCO[S+]1C (ring closure (ring of 6))

22
reactant, positions in Å
O -1.575 -1.908 -1.392
C -0.636 -1.419 -0.794
C -0.719 -0.059 -0.164
C -1.962 0.443 0.012
C -2.456 1.668 0.623
C -1.900 2.356 1.629
C 0.607 -2.144 -0.635
C 1.621 -2.782 -0.479
C 2.850 -3.537 -0.283
S 0.860 0.667 0.307
C 0.703 2.178 -0.661
O 0.846 1.044 1.742
H -2.735 -0.202 -0.399
H -3.423 1.986 0.249
H -0.963 2.053 2.076
H -2.407 3.226 2.022
H 3.713 -2.875 -0.314
H 2.831 -4.029 0.687
H 2.962 -4.298 -1.053
H 1.587 2.767 -0.431
H -0.199 2.721 -0.393
H 0.699 1.902 -1.713

22
transition state, 74 kJ/mol above the reactant
O -1.594 -2.071 -1.084
C -0.665 -1.446 -0.591
C -0.852 -0.096 -0.070
C -2.062 0.580 -0.199
C -2.263 1.693 0.619
C -1.545 1.749 1.814
C 0.647 -2.059 -0.450
C 1.692 -2.641 -0.277
C 2.942 -3.358 -0.059
S 0.593 0.879 0.231
C 0.470 2.132 -1.059
O 0.393 1.722 1.498
H -2.782 0.260 -0.945
H -2.920 2.503 0.333
H -1.355 0.813 2.319
H -1.582 2.633 2.434
H 3.791 -2.681 -0.107
H 2.934 -3.827 0.924
H 3.072 -4.138 -0.807
H 1.312 2.802 -0.906
H -0.466 2.673 -0.958
H 0.543 1.639 -2.026

22
product, +17 kJ/mol relative to the reactant
O -1.716 -2.163 -0.811
C -0.743 -1.490 -0.491
C -0.849 -0.077 -0.234
C -2.091 0.671 -0.280
C -2.254 1.640 0.640
C -1.287 1.705 1.782
C 0.576 -2.105 -0.363
C 1.643 -2.658 -0.243
C 2.925 -3.334 -0.093
S 0.519 0.815 0.118
C 0.586 2.154 -1.081
O 0.125 1.778 1.391
H -2.823 0.463 -1.049
H -3.096 2.316 0.629
H -1.385 0.805 2.391
H -1.432 2.582 2.405
H 3.749 -2.626 -0.169
H 2.983 -3.821 0.878
H 3.049 -4.094 -0.863
H 1.298 2.890 -0.716
H -0.401 2.590 -1.188
H 0.930 1.715 -2.016

Bond lengths, start to saddle to product (Å; atoms in order): C6–O12 3.05, 1.96, 1.47